Calculated relative energies of isomers, eV (electronic energies, gas phase; best shapes found; ±0.02 eV)

C=CC(C)(F)OC  0.00
C=C(OC)C(C)F  0.14
C/C=C(\CF)OC  0.38
CO[C@]1(F)C[C@H]1C  0.53

---

CN[C@]1(C)N=CN[C@@H]1O  0.00
CNC(C)(C=O)NC=N  0.32
CNC(C)(C=O)/N=C/N  0.48

---

C=C1C(=O)NNCC1(S)Cl  0.00
C=C(C(=N)O)C(S)(Cl)C=N  0.06
C[C@]12C(=O)NN1C[C@]2(S)Cl  1.14

---

NC1OCC(=O)O1  0.00
N=COC=C(O)O  1.14
NC1OC=C(O)O1  1.29
N=CO/C(O)=C\O  1.43
NC(O)OC=C=O  1.68